Easiest reactions found, calculated (gas phase, no zero-point energy; products apart; closed-shell steps only)

{
  "reactant": "N#CC(N)Cc1ccc(C(F)(F)F)cc1",
  "reactions_kj_mol": [
    {
      "product": "C=C1C=CC(C(F)(F)F)=CC1.N#CC=N",
      "reaction_energy": 228,
      "barrier": 286,
      "error": 4
    },
    {
      "product": "Cc1ccc(C(F)(F)F)cc1.N#CC=N",
      "reaction_energy": 97,
      "barrier": 446,
      "error": 4
    }
  ]
}

{
  "reactant": "C=CCC(N)C#N",
  "reactions_kj_mol": [
    {
      "product": "C=CC.N#CC=N",
      "reaction_energy": 97,
      "barrier": 221,
      "error": 2,
      "type": "loss of propene"
    },
    {
      "product": "C=CCN=C=CN",
      "reaction_energy": 146,
      "barrier": 221,
      "error": 2,
      "type": "[3,3] sigmatropic shift"
    },
    {
      "product": "C[C@@H]1C[C@@]1(N)C#N",
      "reaction_energy": 7,
      "barrier": 281,
      "error": 2
    },
    {
      "product": "N#CC1(N)CCC1",
      "reaction_energy": 3,
      "barrier": 295,
      "error": 2
    }
  ]
}

{
  "reactant": "N#CC(N)(CCC(=O)O)c1ccncc1",
  "reactions_kj_mol": [
    {
      "product": "N#CC1(c2ccncc2)CCC(=O)N1.O",
      "reaction_energy": 17,
      "barrier": 325,
      "error": 4,
      "type": "loss of water"
    }
  ]
}

{
  "reactant": "CSCC(N)(C#N)CC(C)=O",
  "reactions_kj_mol": [
    {
      "product": "C=C(O)CC(N)(C#N)CSC",
      "reaction_energy": 43,
      "barrier": 296,
      "error": 3,
      "type": "[1,3] hydrogen shift"
    },
    {
      "product": "C=C1CC(N)(CSC)C(=N)O1",
      "reaction_energy": 25,
      "barrier": 318,
      "error": 3
    },
    {
      "product": "C.CSCC1(C#N)CC(=O)N1",
      "reaction_energy": 52,
      "barrier": 379,
      "error": 3,
      "type": "loss of methane"
    },
    {
      "product": "C=C=O.CSCC(C)(N)C#N",
      "reaction_energy": 102,
      "barrier": 389,
      "error": 3,
      "type": "loss of ketene"
    },
    {
      "product": "CC(=O)CC1(N)CSCC1=N",
      "reaction_energy": -29,
      "barrier": 390,
      "error": 3
    },
    {
      "product": "CSCC1(N)CC(=O)CC1=N",
      "reaction_energy": -8,
      "barrier": 393,
      "error": 3
    },
    {
      "product": "CC(C)=O.CSCC(=N)C#N",
      "reaction_energy": 75,
      "barrier": 444,
      "error": 3,
      "type": "loss of acetone"
    }
  ]
}

{
  "reactant": "CCC(N)(C#N)CCC#N",
  "reactions_kj_mol": [
    {
      "product": "C=C.N#CCCC(N)=C=N",
      "reaction_energy": 227,
      "barrier": 309,
      "error": 3,
      "type": "loss of ethylene"
    },
    {
      "product": "C/C=C(/C#N)CCC#N.N",
      "reaction_energy": 52,
      "barrier": 309,
      "error": 3,
      "type": "loss of ammonia"
    },
    {
      "product": "CCC1(C#N)CC[C]NN1",
      "reaction_energy": 252,
      "barrier": 392,
      "error": 3
    },
    {
      "product": "CCC(N)(C#N)CC=C=N",
      "reaction_energy": 101,
      "barrier": 398,
      "error": 3
    }
  ]
}

{
  "reactant": "CCCC(N)(C#N)CF",
  "reactions_kj_mol": [
    {
      "product": "CCC/C(C#N)=C\\F.N",
      "reaction_energy": 60,
      "barrier": 320,
      "error": 3,
      "type": "loss of ammonia"
    },
    {
      "product": "CC/C=C(/C#N)CF.N",
      "reaction_energy": 68,
      "barrier": 341,
      "error": 3,
      "type": "loss of ammonia"
    },
    {
      "product": "N=C1CCCC1(N)CF",
      "reaction_energy": 2,
      "barrier": 426,
      "error": 3
    }
  ]
}